Isomers, calculated energies in kJ/mol (gas phase, electronic energies; best shapes found; machine-learned potential, ±3 kJ/mol)

| isomer | energy |
|---|---|
| FC1(CP)CCCC1 | 0 |
| C=CCC(C)(F)CP | 63 |
| C[C@H]1C[C@](C)(F)[C@H]1P | 71 |
| CC(F)(CP)C1CC1 | 88 |

---

| isomer | energy |
|---|---|
| CC1(C)C/C(=C/F)CC1=O | 0 |
| CC(C)C/C(C=C=O)=C/F | 81 |
| CC(C)CC1=CC(=O)C1F | 89 |
| CC(C)C[C@]12C(=O)[C@H]1[C@H]2F | 170 |